Computed reactions, easiest found (electronic energies, gas phase; reactants and products apart; closed-shell steps only)

**C#CC(=C)C#C.PC1=CCC1**
  C#CC1=C=C[C@H]2CC[C@@]2(P)C1   Ea = 26.7 ± 0.8 kcal/mol, energy change -28.0 ± 0.8 kcal/mol
  C#CC(=C)C(=C)C1CCC1=P   Ea = 27.3 ± 2.1 kcal/mol, energy change -44.1 ± 0.8 kcal/mol
  C#CC(=C)C(=C)C1(P)C=CC1   Ea = 36.3 ± 0.8 kcal/mol, energy change -37.6 ± 0.8 kcal/mol
**C=C1CN=C1P.NC#CCCBr**
  CC1(C(=C=N)CCBr)CN=C1P   Ea = 25.3 ± 0.8 kcal/mol, energy change -39.5 ± 0.8 kcal/mol
  C=C1CN=C1PC([C]N)CCBr   Ea = 29.1 ± 0.8 kcal/mol, energy change -11.6 ± 0.8 kcal/mol
  C=C1CN=C1P/C(=[C-]\[NH3+])CCBr   Ea = 40.4 ± 0.8 kcal/mol, energy change 6.2 ± 0.8 kcal/mol
**CNC(C)(N)C1=C(C=O)C1**
  C/N=C(/C)C1=C(C=O)C1.N   Ea = 56.1 ± 0.7 kcal/mol, energy change 11.6 ± 0.7 kcal/mol
  C/C(C=O)=C1\N(C)C1(C)N   Ea = 86.4 ± 0.7 kcal/mol, energy change -22.6 ± 0.7 kcal/mol
**C=NC1(C(C)C)CN(C)O1**
  C=NC.C=NC(=O)C(C)C   Ea = 45.3 ± 2.1 kcal/mol, energy change -28.9 ± 0.7 kcal/mol
  C/N=C1\CN(C)O1.C=CC   Ea = 60.3 ± 0.7 kcal/mol, energy change 21.8 ± 0.7 kcal/mol
  C=NC1(C(C)C)[CH-]N(C)[OH+]1   Ea = 93.3 ± 0.7 kcal/mol, energy change 89.4 ± 0.7 kcal/mol
**C=C(C)/C=C/Br.CC(N)C(=N)O**
  CC(N)C(=O)NC(C)(C)/C=C/Br   Ea = 31.8 ± 0.8 kcal/mol, energy change -28.0 ± 0.8 kcal/mol
**C#C/C(C)=C\Cl.COC12[CH-][S+]1O2**
  CO[C@]12OS[C@H]1C=C=C(C)[C@@H]2Cl   Ea = 34.3 ± 0.8 kcal/mol, energy change -24.4 ± 0.8 kcal/mol
**CC1C=NPO1.N[C@]12CO[C@H]1N2**
  C[C@@H]1OPN[C@H]1N[C@]12CO[C@H]1N2   Ea = 32.9 ± 0.8 kcal/mol, energy change -16.4 ± 0.8 kcal/mol
**CC1=COCN1S**
  CC1=NCOC1S   Ea = 31.8 ± 2.1 kcal/mol, energy change -22.7 ± 0.5 kcal/mol
  CC1=[N+]([S-])COC1   Ea = 50.1 ± 0.5 kcal/mol, energy change -7.1 ± 0.5 kcal/mol
  C/C(C=O)=N/CS   Ea = 50.7 ± 2.1 kcal/mol, energy change -8.7 ± 0.5 kcal/mol